[1,3] shift of a group: 10 computed examples (gas phase, electronic energies; closed-shell steps only; machine-learned potential)

barrier, reaction energy in kcal/mol
- N#C[CH-]O → C#C[N-]O: 71 ± 2, 50 ± 1
- N#C[CH-]c1ccc(C(F)(F)F)cc1 → [CH-]=C1C=CC(C(F)(F)F)=CC1C#N: 131 ± 1, 71 ± 1
- CCOc1c(C)cnn1O → CCO/C(=N/O)C1(C)C=N1: 67 ± 2, 25 ± 1
- C#CC(N)(F)CCC → CCCC(N)=C=CF: 52 ± 1, 4 ± 1
- BrN1C=CCC1 → BrC1C=NCC1: 29 ± 2, -27 ± 1
- CN1C=CCC1 → C/N=C\C1CC1: 84 ± 2, 16 ± 1
- COCN(C)C(=O)Br → COC/N=C(\Br)OC: 78 ± 1, 22 ± 1
- O=C1CC(=O)N([N+](=O)[O-])C(=O)N1 → O=C1CC(=O)O/[N+]([O-])=N/C(=O)N1: 38 ± 1, 31 ± 1
- C1=CNCC1 → N=CC1CC1: 72 ± 2, 13 ± 1
- C=C=C(CCl)CBr → C=C(Br)C(=C)CCl: 50 ± 2, -11 ± 1